Computed reactions, easiest found (gas phase, electronic energies; reactants and products apart; closed-shell steps only)

reaction, barrier, reaction energy (kJ/mol)
C=C(Cl)NC(=C)CO>>C=C=NC(=C)CO.Cl,186 ± 2,95 ± 2
C=C(Cl)NC(=C)CO>>C=C1COC(C)(Cl)N1,260 ± 2,-82 ± 2
C=C(Cl)NC(=C)CO>>C=C(CO)/N=C(/C)Cl,267 ± 2,-36 ± 2
C=C(Cl)NC(=C)CO>>C#CCO.CC(=N)Cl,275 ± 2,118 ± 2
C=C(Cl)NC(=C)CO>>OCC1CCC(Cl)=N1,307 ± 2,-99 ± 2
C=C(Cl)NC(=C)CO>>C#CCl.CC(=N)CO,331 ± 2,154 ± 2
C=C(Cl)NC(=C)CO>>C=C1COCC(Cl)N1,331 ± 3,-46 ± 2
NOCC(S)C=O>>NOC[C@H]1S[C@H]1O,166 ± 2,23 ± 2
NOCC(S)C=O>>NSC(C=O)CO,260 ± 9,-136 ± 2
NOCC(S)C=O>>NOCCS.[C-]#[O+],341 ± 2,-4 ± 2
COC1=NOC1.PCC(P)=S>>COC1(S/C(P)=C\P)CON1,107 ± 3,-22 ± 3
FC[Si@]12CC[C@H]1CP2>>C=CCC[Si](=P)CF,151 ± 3,39 ± 2
FC[Si@]12CC[C@H]1CP2>>F[Si@@]12CC[C@@H](CP1)C2,168 ± 3,-330 ± 2
FC[Si@]12CC[C@H]1CP2>>FC[Si]1=PCCCC1,246 ± 3,-34 ± 2
FC[Si@]12CC[C@H]1CP2>>CCC1CP=[Si]1CF,251 ± 2,34 ± 2
CC1=C(O)COCC1>>C=C1CCOCC1=O.[H][H],263 ± 1,117 ± 1
CC1=C(O)COCC1>>C=C/C(C)=C(/O)CO,322 ± 1,33 ± 1
CC1=C(O)COCC1>>CC1=C(O)COC1C,375 ± 2,1 ± 1
CC1=C(O)COCC1>>COCCC(C)=C=O,388 ± 1,73 ± 1
CC1=C(O)COCC1>>CC1=CCOCC1=O.[H][H],399 ± 2,95 ± 1
C=C(C)[C@H](C)[C@@H](C)BO>>C[C@H]1B(O)C(C)(C)[C@@H]1C,169 ± 3,-12 ± 3
C=C(C)[C@H](C)[C@@H](C)BO>>C[C@H]1BOC(C)(C)[C@@H]1C,216 ± 3,-59 ± 3
C=C(C)[C@H](C)[C@@H](C)BO>>C=C(C)C(C)CB(C)O,273 ± 3,-52 ± 3
C=C(C)[C@H](C)[C@@H](C)BO>>C[C@@H](BO)[C@@]1(C)C[C@@H]1C,316 ± 9,27 ± 3
C=C(C)[C@H](C)[C@@H](C)BO>>C=C[C@H](C)[C@@H](C)B(C)O,380 ± 3,-36 ± 3
CC(=N)C#CC(C)CN(C)C>>C=C(N)C#CC(C)CN(C)C,290 ± 3,17 ± 3
CC(=N)C#CC(C)CN(C)C>>C[C@H](CN(C)C)[C@@H]1CC1=C=N,404 ± 3,65 ± 3
CC(C)=C(O)CSBr>>C=C(C)C(=C)O.SBr,204 ± 2,99 ± 2
CC(C)=C(O)CSBr>>C=C(C)C(O)(Br)CS,266 ± 9,-1 ± 2
CC(C)=C(O)CSBr>>CC(C)C(=O)CSBr,270 ± 2,-33 ± 2
CC(C)=C(O)CSBr>>C=C(C)C(=O)CSBr.[H][H],272 ± 2,113 ± 2
CC=C=CS/C(C)=C\C>>C#C[C@H](C)[C@H](C)C(C)=S,121 ± 3,-9 ± 3
N=C1NCN1C(F)=C=C=O>>N#CNC/N=C(\F)C=C=O,117 ± 3,-83 ± 3
N=C1NCN1C(F)=C=C=O>>N=C=[NH+]C/N=C(/F)C#C[O-],152 ± 3,125 ± 3
N=C1NCN1C(F)=C=C=O>>C=[NH+]C(=N)/N=C(/F)C#C[O-],152 ± 3,42 ± 3
N=C1NCN1C(F)=C=C=O>>C=NC(F)=C=C=O.N=C=N,170 ± 3,86 ± 3
N=C1NCN1C(F)=C=C=O>>N=C1N=C(F)C(=C=O)CN1,183 ± 3,-154 ± 3
N=C1NCN1C(F)=C=C=O>>N=C=N.O=C=C1CN=C1F,201 ± 3,62 ± 3
CPC(O)(F)Cl>>CPC(=O)F.Cl,123 ± 2,-14 ± 2
CPC(O)(F)Cl>>CPC(=O)Cl.F,166 ± 2,-8 ± 2
CPC(O)(F)Cl>>C/P=C(\O)F.Cl,171 ± 2,73 ± 2
CPC(O)(F)Cl>>C/P=C(/O)F.Cl,172 ± 2,73 ± 2
CPC(O)(F)Cl>>CC(O)(F)PCl,205 ± 2,-69 ± 2
CPC(O)(F)Cl>>C/P=C(\O)Cl.F,229 ± 2,62 ± 2
CPC(O)(F)Cl>>C/P=C(/O)Cl.F,230 ± 2,64 ± 2
CPC(O)(F)Cl>>CC(O)(Cl)PF,234 ± 2,-74 ± 2
C#C/C(=C/O)OP(O)O>>C#CC(=O)CO.O=PO,141 ± 3,69 ± 3
C#C/C(=C/O)OP(O)O>>C=C1OP(O)O/C1=C\O,175 ± 3,-108 ± 3
C#C/C(=C/O)OP(O)O>>C=C=C(O)C=O.O=PO,182 ± 3,45 ± 3
C#C/C(=C/O)OP(O)O>>O/C=C1C=C/1OP(O)O,388 ± 3,97 ± 3